Computed reactions, easiest found (electronic energies, gas phase; relative to the pair in contact; products in contact; from a machine-learned potential, ±2 kJ/mol)

From C=[NH2+].c1ccoc1
- NCC1C=CC=[O+]1: Ea = 10 kJ/mol, reaction energy -7 kJ/mol  (addition)
- C1=CC[O+]=C1.C=N: Ea = 82 kJ/mol, reaction energy 71 kJ/mol  (hydrogen transfer between molecules)
- C=[NH+]C1CC=CO1: Ea = 117 kJ/mol, reaction energy -1 kJ/mol  (addition)

From C=[NH2+].c1coc(-c2cccs2)c1
- NCC1C=CO/C1=C1/C=CC=[S+]1: Ea = 11 kJ/mol, reaction energy -17 kJ/mol  (addition)